Loss of ethanol, calculated reaction energy and barrier (gas phase, no zero-point energy; products apart; closed-shell steps only; from a machine-learned potential, ±0.6 kcal/mol)

(reaction energy, barrier; kcal/mol)
C[SiH2]C(C)(O)CCO | CCO.C[SiH2]C(C)=O | 13.4 | 90.6
CCOC(C)(C)S | C=C(C)S.CCO | 19.2 | 69.5
CCOC(C)(C)S | CC(C)=S.CCO | 14.8 | 38.6
CCOC(C)(P)CO | CC(=P)CO.CCO | 14.8 | 49.4
C/C=C(\Cl)N(CC)OCC | C/C=N\C(Cl)=C\C.CCO | -17.6 | 61.6